Easiest reactions found, calculated (electronic energies, gas phase; reactants and products apart; ±0.02 eV)

reaction, barrier, reaction energy (eV)
C#C[C@@H]1[C@H]2C[C@@H]12.CC(N)(N)C=O>>CC(N)(N)[C@@H](O)C=C=C1[C@H]2C[C@@H]12  1.32  -0.47
CC/C(C)=C(/N)Br>>Br.CCC(C)=C=N  1.41  1.04
CC/C(C)=C(/N)Br>>C=C(CC)C(=N)Br.[H][H]  2.74  1.19
CC/C(C)=C(/N)Br>>CCC(C)C(=N)Br  3.22  -0.33
CC/C(C)=C(/N)Br>>C/C=C(\C)C(N)Br  3.53  -0.11